Computed activation energies (gas phase, no zero-point energy; closed-shell steps only; machine-learned potential, ±0.6 kcal/mol)

{"reactant": "C[C@H]1C(=O)C(=O)C[C@@H]1Cl", "reactions_kcal_mol": [{"product": "CC1C=CC(=O)C1=O.Cl", "barrier": 57.0, "type": "loss of hydrogen chloride"}, {"product": "CC(=C=O)C(Cl)CC=O", "barrier": 69.4}, {"product": "C/C=C(\\Cl)CC(=O)C=O", "barrier": 73.4}, {"product": "CC1=C(O)C(=O)CC1Cl", "barrier": 73.4}, {"product": "C[C@@H]1C[C@@H](Cl)C(=O)C1=O", "barrier": 74.0}, {"product": "C=CC(Cl)CC(O)=C=O", "barrier": 75.1}, {"product": "C=CC(Cl)CC(=O)C=O", "barrier": 78.2}]}


{"reactant": "C=C[SiH](O)PC=N", "reactions_kcal_mol": [{"product": "C[C@H]1N=CP[Si@H]1O", "barrier": 51.6}, {"product": "C[C@H]1[Si@H](O)P1C=N", "barrier": 55.0}, {"product": "C=C[SiH]([O-])/[NH+]=C/P", "barrier": 63.1}]}